Calculated barriers (gas phase, no zero-point energy; relative to separate molecules; from a machine-learned potential)

C[CH2:1]/N=[CH:2]/N=O.OC1([C:4]#[N:3])NO1>>C/[CH:1]=N/[C@H:2](N=O)[C:4]([C@@]1(O)NO1)=[NH:3]
broken C1-H5; formed C2-C4, H5-N3
barrier 31.0 ± 0.8 kcal/mol

CC/N=C/[N:1]=O.N#C[C:2]1(O)[NH:3][O:4]1>>CC/N=C/[N+:1]([O-])=[NH:3].N#C[C:2](O)=[O:4]
broken C2-N3, N3-O4; formed N1-N3
barrier 32.4 ± 2.3 kcal/mol

C[CH2:1]/N=[CH:2]/N=O.OC1([C:4]#[N:3])NO1>>C/[CH:1]=N/[C@H:2](N=O)/[N:3]=[CH:4]/[C@@]1(O)NO1
broken C1-H5; formed C2-N3, H5-C4
barrier 39.4 ± 0.8 kcal/mol